Calculated reaction energies (electronic energies, gas phase; reactants and products apart; closed-shell steps only)

product, reaction energy (kJ/mol)

C=C(F)NN.CSC=C=O
CS/C=C(/O)C/C(F)=N/N	-134 ± 3  (addition)
CS/C=C(/[O-])C/C(F)=[NH+]/N	+35 ± 3  (addition)
C=C(F)N(N)/C(O)=C\SC	-59 ± 3  (addition)

---

CCC#CCCC(N)CCO
CCC#CCC/C=C/CO.N	+69 ± 3  (loss of ammonia)
C=CC(N)CCC#CCC.O	+58 ± 3  (loss of water)
CCC#CC/C=C/N.CCO	+90 ± 3  (loss of ethanol)

---

CO[C@@H](C)C[C@@H](O)[C@@H](C)O
C=CC[C@@H](O)[C@@H](C)O.CO	+91 ± 2  (loss of methanol)
C=C[C@H](O)C[C@H](C)OC.O	+83 ± 2  (loss of water)
C/C=C(/O)CC(C)OC.O	+49 ± 2  (loss of water)
CC(O)C=O.COC(C)C	+70 ± 2
CCO.COC(C)CC=O	+88 ± 2  (loss of ethanol)

---

CC[C@@]1(C)P[C@@H]1N
CCC(C)(P)C=N	-6 ± 2
CC/C(C)=P/CN	+12 ± 2
CCC(C)PC=N	-1 ± 2

---

FC1CC=C1S.NCC(=O)C=S
NCC(=O)[C@@H](S)[C@H]1C[C@H](F)C1=S	-128 ± 4  (addition)
NCC(=O)CS[C@@H]1C[C@@H](F)C1=S	-119 ± 4  (addition)
NC[C@@](O)(C=S)[C@H]1C[C@H](F)C1=S	-89 ± 4  (addition)
NC[C@@](O)(C=S)[C@H]1CC(F)=C1S	-79 ± 4  (addition)
NCC(=O)CSSC1=CCC1F	-123 ± 4  (addition)

---

CB1OC(C)(N)N=CN1C
CB(OC(C)=N)N(C)C=N	+37 ± 3
C=C(N)OB(C)N(C)C=N	+74 ± 3
C=C1N=CN(C)B(C)O1.N	+78 ± 3  (loss of ammonia)
CB1OC(C)(N)N[C]N1C	+106 ± 3  ([1,2] hydrogen shift)
C.CB1OC(=N)N=CN1C	+44 ± 3  (loss of methane)

---

C=C(C)C(=O)[C@@H]1N[C@H](C)O1
C=C(C)C(=O)C=O.CC=N	+23 ± 3  (retro-[2+2] cycloaddition)
C[C@@H]1O[C@@H]2C(=O)[C@@H](C)CN12	-24 ± 3

---

C=C(C)ON(C)C(C)(F)CCl
C=NC(C)(F)CCl.CC(C)=O	-132 ± 3  (loss of acetone)
CC(=O)CN(C)C(C)(F)CCl	-165 ± 3  ([1,3] shift of a group)